Lowest calculated barriers found (gas phase, electronic energies; products apart; closed-shell steps only)

{"reactant": "C=C(Cl)SC(CC)C(C)(C)F", "reactions_kcal_mol": [{"product": "C/C=C/C(C)(C)F.CC(=S)Cl", "barrier": 43.5, "reaction_energy": 15.0, "error": 0.8}, {"product": "C#CSC(CC)C(C)(C)F.Cl", "barrier": 56.9, "reaction_energy": 32.0, "error": 0.8, "type": "loss of hydrogen chloride"}, {"product": "C=C(Cl)SC(CC)C(=C)C.F", "barrier": 59.8, "reaction_energy": 17.3, "error": 0.8, "type": "loss of hydrogen fluoride"}, {"product": "C/C=C/C(C)(C)F.C=C(S)Cl", "barrier": 70.0, "reaction_energy": 23.6, "error": 0.8}, {"product": "C=CCl.CCC(=S)C(C)(C)F", "barrier": 79.6, "reaction_energy": 19.6, "error": 2.1}, {"product": "[CH-]=C(Cl)[SH+]C(CC)C(C)(C)F", "barrier": 83.1, "reaction_energy": 79.1, "error": 0.8, "type": "[1,3] hydrogen shift"}, {"product": "CC[C@@H]1S[C@@](C)(Cl)C[C@]1(C)F", "barrier": 96.8, "reaction_energy": -21.9, "error": 0.8}]}

{"reactant": "CCC(F)[BH2-]NC1=[NH+]OOC1", "reactions_kcal_mol": [{"product": "BN[C@@]1([C@@H](F)CC)COON1", "barrier": 53.1, "reaction_energy": -23.2, "error": 0.8, "type": "[1,3] shift of a group"}, {"product": "BN=C1COON1.CCCF", "barrier": 58.0, "reaction_energy": 7.1, "error": 0.8}]}